Lowest calculated barriers found (gas phase, no zero-point energy; closed-shell steps only)

# CN(C)[C@H]1[C@@H]2SC[C@H]1S2
  CN(C)[C@H]1C=[S+]C[C@H]1[S-]   reaction energy 35 ± 2 kcal/mol, barrier 40 ± 2 kcal/mol  (ring opening)
  CN(C)/C=C/CSC=S   reaction energy -3 ± 1 kcal/mol, barrier 45 ± 2 kcal/mol

# CC1(C)NNC1=N
  CC1(C)NN=C1N   reaction energy -1 ± 1 kcal/mol, barrier 60 ± 1 kcal/mol  ([1,3] hydrogen shift)
  CC1(C)N2NC21N   reaction energy 28 ± 1 kcal/mol, barrier 88 ± 1 kcal/mol
  CC(C)NNC#N   reaction energy -5 ± 1 kcal/mol, barrier 88 ± 1 kcal/mol